Calculated reactions (gas phase, electronic energies; relative to the pair in contact; closed-shell steps only; machine-learned potential, ±0.6 kcal/mol)

reactant: CC(C)(C)/C=C/C#N.[Cl-]
product: CC(C)(C)/C=C\Cl.[C-]#N
barrier: 78 kcal/mol